Computed reactions, easiest found (gas phase, electronic energies; reactants and products apart; closed-shell steps only; ±3 kJ/mol)

reaction, reaction energy, barrier (kJ/mol)
CC(=O)OCC(=O)Cl.O=[O+][O-]>>CC(=O)OCC(=O)OOOCl,-39,136
CC(C)=CCC(C)(C)N>>CC(C)=CC=C(C)C.N,49,294
CC(C)=CCC(C)(C)N>>C=C(C)CC=C(C)C.N,72,307
CC(C)=CCC(C)(C)N>>CC(C)=N.CC=C(C)C,69,395
CC(C)=CCC(C)(C)N>>CC(C)C1CC(C)(C)N1,28,400
CC(C)=CCC(C)(C)N>>CC1(C)CCC(C)(C)N1,-45,402
CB1[C@H]2COC[C@@H]12>>CBC1C=COC1,-61,59
CB1[C@H]2COC[C@@H]12>>C=CC1COB1C,-187,121
CB1[C@H]2COC[C@@H]12>>CBC1=CCOC1,-71,221